Calculated start, saddle point and product (electronic energies, gas phase; ±1.5 kJ/mol)

C[SiH2]C(C)P → C=C[SiH2]C.P

16
reactant, positions in Å
C -0.56 2.09 0.73
Si -0.27 0.80 -0.58
C -0.18 -0.94 0.12
C -0.13 -1.99 -1.00
P 1.26 -1.23 1.26
H -0.60 3.09 0.28
H -1.52 1.92 1.23
H 0.22 2.09 1.48
H 1.00 1.06 -1.30
H -1.37 0.84 -1.57
H -1.07 -1.11 0.73
H -1.02 -1.92 -1.63
H -0.08 -3.00 -0.59
H 0.74 -1.85 -1.63
H 1.18 -0.04 2.02
H 2.27 -0.71 0.41

16
transition state, 291 kJ/mol above the reactant
C -0.59 2.17 0.46
Si -0.44 0.92 -0.92
C -0.82 -0.81 -0.37
C -0.09 -1.95 -0.78
P 1.12 -1.23 1.63
H -0.44 3.18 0.08
H -1.57 2.12 0.92
H 0.16 1.98 1.23
H 0.92 0.91 -1.49
H -1.38 1.30 -2.00
H -1.68 -0.98 0.27
H -0.62 -2.90 -0.77
H 0.74 -2.19 0.17
H 0.58 -1.83 -1.62
H 2.26 -1.12 2.50
H 1.74 -0.45 0.63

16
product, 103 kJ/mol relative to the reactant
C -0.65 2.05 0.34
Si -0.67 0.95 -1.16
C -1.12 -0.80 -0.73
C -0.34 -1.85 -1.04
P 1.43 -1.07 2.04
H -0.37 3.07 0.06
H -1.63 2.09 0.81
H 0.06 1.69 1.08
H 0.66 0.91 -1.82
H -1.65 1.48 -2.13
H -2.05 -1.01 -0.20
H -0.62 -2.87 -0.79
H 1.58 -2.31 1.38
H 0.60 -1.72 -1.57
H 2.68 -1.17 2.71
H 1.97 -0.34 0.96

Changing bonds at start, saddle and product (Å; atoms numbered as listed): C3–P5 1.86, 2.82, 3.77; C4–H13 1.09, 1.28, 3.13; P5–H13 2.89, 1.79, 1.41